[R]C1=CC1 with bromide: calculated barriers against R (gas phase, electronic energies; relative to the pair in contact; lowest routes found)

R = acetyl: CC(=O)C1=CC1.[Br-] → C=C/C(Br)=C(/C)[O-]

barrier, reaction energy (kcal/mol)
R = trimethylsilyl, 31.2 ± 0.6, 11.0 ± 0.6
R = cyanomethyl, 38.4 ± 0.5, 10.6 ± 0.5
R = aminomethyl, 38.1 ± 0.4, 14.1 ± 0.5
R = methylthio, 35.2 ± 0.4, 8.9 ± 0.5
R = fluoro, 49.6 ± 0.4, 7.6 ± 0.4
R = H, 36.4 ± 0.3, 14.5 ± 0.4
R = carboxymethyl, 39.0 ± 0.6, 14.0 ± 0.7
R = 4-fluorophenyl, 40.0 ± 0.8, 4.2 ± 0.8
R = cyclobutyl, 37.9 ± 0.6, 14.3 ± 0.6
R = 4-(trifluoromethyl)phenyl, 37.5 ± 1.1, -3.9 ± 1.0
R = 4-chlorophenyl, 39.0 ± 0.8, 0.8 ± 0.8
R = propynyl, 35.4 ± 0.5, 4.0 ± 0.5
R = 2-thienyl, 37.4 ± 0.6, 0.9 ± 0.6
R = carboxy, 34.1 ± 0.5, -13.2 ± 0.5
R = acetyl, 34.8 ± 0.5, -10.2 ± 0.5
R = oxiranyl, 39.9 ± 0.5, 10.1 ± 0.5